Calculated reactions, lowest barriers found (gas phase, no zero-point energy; reactants and products apart; closed-shell steps only)

Reactions of C=C1NCS1.CC1=N[C]CO1

| product | barrier (kcal/mol) | reaction energy (kcal/mol) |
|---|---|---|
| C=C1SCN1C1(C)N[C]CO1 | 18.4 ± 0.8 | -34.9 ± 0.8 |

Reactions of CC1C(=C=O)C=C1O

| product | barrier (kcal/mol) | reaction energy (kcal/mol) |
|---|---|---|
| C/C=C(\O)C=C=C=O | 34.0 ± 0.4 | -6.2 ± 0.3 |
| C=C/C(O)=C\C#CO | 58.4 ± 0.3 | 15.2 ± 0.3 |
| CC1C(=O)CC1=C=O | 64.0 ± 0.4 | -15.0 ± 0.3 |
| CC1=C(O)C=C1C=O | 67.7 ± 0.4 | 24.6 ± 0.4 |
| CC1=C(O)[C@@H]2C(=O)[C@H]12 | 68.2 ± 0.4 | 18.3 ± 0.4 |
| CC1C(=O)C=C1C=O | 75.0 ± 0.3 | -16.5 ± 0.4 |
| CCC(=C=O)C=C=O | 75.5 ± 0.3 | -14.8 ± 0.4 |
| CC(=O)C1=CC(O)=C1 | 85.4 ± 0.3 | 22.4 ± 0.3 |

Reactions of NC(=S)C(S)(C=O)N=C=S

| product | barrier (kcal/mol) | reaction energy (kcal/mol) |
|---|---|---|
| N#CS.NC(=S)C(=S)C=O | 32.1 ± 0.7 | 26.1 ± 0.7 |
| [NH2+]=C1SC(=S)NC1([S-])C=O | 34.7 ± 0.9 | 7.8 ± 0.8 |
| N=C=S.O/C=C(\S)N=C=S | 40.5 ± 0.7 | 17.8 ± 0.7 |
| N=C1S[C@@H](O)[C@]1(S)N=C=S | 49.8 ± 0.7 | 11.1 ± 0.7 |
| C=O.NC(=S)C(=S)N=C=S | 62.0 ± 0.7 | 20.9 ± 0.7 |

Reactions of [SiH3]N1CCCC1

| product | barrier (kcal/mol) | reaction energy (kcal/mol) |
|---|---|---|
| [H][H].[SiH3][N+]1=CCC[CH-]1 | 75.2 ± 0.4 | 67.8 ± 0.4 |
| C1=NCCC1.[SiH4] | 77.1 ± 0.5 | 31.5 ± 0.4 |
| [SiH3][NH+]1C[CH-]CC1 | 79.4 ± 0.4 | 76.3 ± 0.4 |
| [CH2-][N+](=[SiH2])CCC | 88.4 ± 0.5 | 42.5 ± 0.4 |